Loss of formaldehyde, calculated reaction energy and barrier (gas phase, electronic energies; products apart; closed-shell steps only; ±0.6 kcal/mol)

reaction energy, barrier in kcal/mol
- CNNC1=CCCC1OC → C=O.CNNC1=CCCC1: +12, 53
- COC(C)(O)/N=C/CO → C/C(O)=N/CCO.C=O: +10, 47
- C=N/C(O)=C(\COC)OC → C=NC(O)C(=C)OC.C=O: +14, 51
- C#CCC1(OC)CC=N1 → C#CCC1=NCC1.C=O: +13, 50
- COC(O)(Br)C1=NC1 → C=O.O/C(Br)=C1/CN1: +24, 56
- COC1CNOC1=O → C=O.OC1=CCNO1: +33, 70